Easiest reactions found, calculated (gas phase, electronic energies; relative to separate molecules; machine-learned potential)

Reactions of C=CC=C.CC(=O)OCN

| product | barrier (kcal/mol) | reaction energy (kcal/mol) | kind |
|---|---|---|---|
| C=C[C@@H]1CNCO[C@]1(C)O | 51.7 ± 0.7 | -6.4 ± 0.7 |  |
| C=C[C@@H](C)[C@H](N)OC(C)=O | 54.7 ± 2.1 | -23.1 ± 0.7 | addition |
| C=CCCNCOC(C)=O | 57.9 ± 0.7 | -10.3 ± 0.7 | addition |
| C=C=CCC(C)(O)OCN | 60.2 ± 0.7 | 18.9 ± 0.7 | addition |
| C=C/C=C/C(C)(O)OCN | 82.2 ± 0.7 | 3.3 ± 0.7 | addition |